Easiest reactions found, calculated (gas phase, electronic energies; products apart; from a machine-learned potential, ±0.6 kcal/mol)

**CC(F)(F)NCOCC=O**
* CC(F)(F)N1COCC1O, reaction energy -8.1 kcal/mol   Ea = 35.5 kcal/mol
* C/C(F)=N/COCC=O.F, reaction energy 14.4 kcal/mol   Ea = 49.8 kcal/mol
* C/C(F)=N\COCC=O.F, reaction energy 17.9 kcal/mol   Ea = 51.6 kcal/mol
* C=NC(C)(F)F.O=CCO, reaction energy 15.0 kcal/mol   Ea = 57.4 kcal/mol
* C=CO.CC(F)(F)NC=O, reaction energy -1.9 kcal/mol   Ea = 60.9 kcal/mol
* CC(F)(F)NCO/C=C/O, reaction energy 9.4 kcal/mol   Ea = 75.4 kcal/mol
* COCN(C=O)C(C)(F)F, reaction energy -10.4 kcal/mol   Ea = 83.6 kcal/mol

---

**C[C@H]1CCO[C@@](C)(O)C1=C=O**
* CC(=O)OCCC(C)C#CO, reaction energy 23.8 kcal/mol   Ea = 43.8 kcal/mol
* CC(=O)OCCC(C)C=C=O, reaction energy -5.5 kcal/mol   Ea = 53.1 kcal/mol
* C/C(O)=C(\C=O)C(C)CC=O, reaction energy 1.6 kcal/mol   Ea = 60.8 kcal/mol
* C=C(O)OCCC(C)C#CO, reaction energy 50.6 kcal/mol   Ea = 65.0 kcal/mol
* C.CC1CCOC(=O)C1=C=O, reaction energy -3.7 kcal/mol   Ea = 78.4 kcal/mol
* C=CCCOC(C)(O)C=C=O, reaction energy 22.6 kcal/mol   Ea = 94.6 kcal/mol

---

**CC1=C2C(=N)OC[SiH]12**
* C=C1C2=C(N)OC[SiH]12, reaction energy 10.1 kcal/mol   Ea = 37.8 kcal/mol
* C=O.CC1=C2C(=N)[SiH]12, reaction energy 29.1 kcal/mol   Ea = 41.0 kcal/mol
* CC1=C(C#N)[SiH]1CO, reaction energy -28.1 kcal/mol   Ea = 45.6 kcal/mol
* C=C1C(=C=N)[SiH]1CO, reaction energy 2.3 kcal/mol   Ea = 53.2 kcal/mol
* C[C@H]1C(=C=N)[Si@@H]1C=O, reaction energy -5.8 kcal/mol   Ea = 62.9 kcal/mol